Calculated reaction path (gas phase, electronic energies; machine-learned potential, ±3 kJ/mol)

C=CCC(C=O)C(C)=S → CC(=S)C1=COC(C)C1

Reactant (Å):
C -2.01 1.19 -2.20
C -0.77 1.21 -1.69
C -0.05 -0.02 -1.22
C 0.23 0.02 0.28
C 1.27 1.08 0.63
O 1.88 1.72 -0.18
C 0.73 -1.28 0.88
C 0.40 -1.47 2.33
S 1.59 -2.36 0.02
H -2.56 0.26 -2.29
H -2.49 2.09 -2.54
H -0.24 2.15 -1.62
H -0.65 -0.90 -1.43
H 0.89 -0.13 -1.75
H -0.67 0.31 0.83
H 1.46 1.23 1.71
H 0.71 -0.60 2.91
H 0.87 -2.36 2.72
H -0.69 -1.55 2.44

Transition state (Å), 221 kJ/mol above it:
C -1.58 0.88 -1.32
C -0.31 1.13 -1.83
C 0.66 0.06 -1.46
C 0.47 -0.09 0.06
C 0.73 1.16 0.71
O 0.92 2.18 0.04
C 0.42 -1.35 0.73
C 0.19 -1.34 2.22
S 0.52 -2.79 -0.08
H -1.94 -0.14 -1.37
H -2.34 1.65 -1.34
H -0.01 2.04 -2.31
H 0.41 -0.90 -1.92
H 1.69 0.33 -1.71
H -0.98 0.52 -0.18
H 0.65 1.22 1.81
H 0.97 -0.77 2.73
H 0.19 -2.36 2.60
H -0.77 -0.87 2.45

Product (Å), at -71 kJ/mol:
C -1.76 1.30 -1.65
C -0.28 1.25 -1.37
C 0.26 -0.18 -1.24
C 0.46 -0.31 0.24
C 0.28 0.91 0.79
O -0.05 1.88 -0.07
C 0.82 -1.51 0.95
C 0.98 -1.42 2.44
S 1.07 -2.92 0.15
H -1.97 0.89 -2.64
H -2.13 2.33 -1.62
H 0.28 1.85 -2.09
H -0.44 -0.92 -1.63
H 1.21 -0.33 -1.77
H -2.30 0.71 -0.91
H 0.38 1.22 1.82
H 1.81 -0.76 2.69
H 1.18 -2.40 2.86
H 0.08 -1.01 2.90

Bond lengths, start to saddle to product (Å; atoms in order): C4–H15 1.10, 1.59, 3.17; C1–H15 3.42, 1.34, 1.09; C2–O6 3.09, 2.48, 1.47


C=[N+]([O-])[O-].COC(=O)/C=C/C(F)F → COC([O-])(/C=C/C(F)F)C[N+](=O)[O-] (addition)

Reactant (Å):
C 2.05 -0.91 -0.29
C 0.84 -0.55 0.14
C -0.38 -1.02 -0.56
O -0.45 -1.38 -1.71
O -1.41 -0.99 0.29
C -2.70 -1.14 -0.31
C 3.27 -0.43 0.40
F 4.12 0.18 -0.49
F 3.98 -1.48 0.92
H 2.18 -1.56 -1.15
H 0.68 0.12 0.99
H -2.84 -0.38 -1.07
H -3.40 -0.98 0.50
H -2.80 -2.13 -0.75
H 3.06 0.27 1.20
C -0.74 2.15 -0.34
N -1.17 1.86 0.89
O -0.32 1.71 1.84
O -2.41 1.69 1.12
H -1.49 2.30 -1.10
H 0.31 2.35 -0.46

Transition state (Å), 31 kJ/mol above it:
C 2.01 -0.81 -0.14
C 0.83 -0.40 0.33
C -0.42 -0.56 -0.47
O -0.42 -0.99 -1.63
O -1.45 -0.86 0.42
C -2.69 -1.05 -0.22
C 3.25 -0.61 0.64
F 4.18 0.09 -0.09
F 3.86 -1.80 0.94
H 2.09 -1.30 -1.10
H 0.74 0.10 1.28
H -3.03 -0.13 -0.69
H -3.39 -1.32 0.57
H -2.63 -1.84 -0.97
H 3.09 -0.07 1.57
C -0.69 1.48 -0.67
N -1.13 2.02 0.53
O -0.29 2.38 1.38
O -2.35 2.05 0.77
H -1.46 1.47 -1.43
H 0.30 1.82 -0.95

Product (Å), at 5 kJ/mol:
C 2.00 -0.77 -0.04
C 0.86 -0.23 0.39
C -0.38 -0.21 -0.50
O -0.30 -0.85 -1.62
O -1.41 -0.68 0.46
C -2.60 -1.06 -0.19
C 3.20 -0.80 0.82
F 4.25 -0.13 0.23
F 3.66 -2.08 1.01
H 2.04 -1.22 -1.03
H 0.79 0.22 1.37
H -3.17 -0.20 -0.53
H -3.20 -1.60 0.55
H -2.38 -1.71 -1.04
H 3.04 -0.35 1.80
C -0.75 1.30 -0.83
N -1.15 2.12 0.34
O -0.26 2.55 1.07
O -2.35 2.29 0.55
H -1.60 1.28 -1.50
H 0.12 1.78 -1.27

Changing bonds at start, saddle and product (Å; atoms numbered as listed): C3–C16 3.19, 2.07, 1.59